Calculated relative energies of isomers, eV (gas phase, no zero-point energy; best shapes found; machine-learned potential, ±0.03 eV)

C/N=C/C(O)=C/F < C/N=C/C(O)=C\F < CN1C=C(O)C1F < CN1[C@@H](F)[C@@H]2O[C@@H]21 < CN1[C@@H]2O[C@@H]2[C@@H]1F
0.00, 0.06, 1.01, 1.32, 1.40

CB(N[SiH3])OC(C)=O < CB1NOC(C)([SiH3])O1 < CB(NO)OC(C)=[SiH2]
0.00, 3.29, 4.71

C=C(F)[C@@H]1S[C@H]1[C@@H](C)CC < C=C(F)C(S)/C=C(\C)CC < C/C=C(/C)[C@@H]1[C@H](S)[C@@]1(C)F < C=C(CC)[C@@H]1[C@H](S)[C@@]1(C)F
0.00, 0.20, 0.48, 0.52

C=C1CCSN1C(N)=S < C/C(CC=S)=N\C(N)=S < C=C1CCSN1C(=N)S < CC1=[N+](C(=N)[S-])SCC1 < C=CC(=C)N(S)C(N)=S < C=C1CCS[NH+]1C(=N)[S-] < C#CCCS/N=C(\N)S
0.00, 0.06, 0.63, 0.69, 0.73, 1.31, 1.47

C[SiH2]/C(C)=C/C(C)=C\F < C=C(C)/C=C(\CF)[SiH2]C < C=C(/C=C(/C)CF)[SiH2]C
0.00, 0.05, 0.08

CC1=CP2C[C@@H]2[C@H]1C ≈ CC1=C(C)CCP=C1 < C[C@@H]1C=CP=C[C@@H]1C
0.00, 0.00, 0.27